Calculated reactions, lowest barriers found (gas phase, no zero-point energy; products apart; machine-learned potential, ±0.4 kcal/mol)

CN(C)NCOC=O
→ C=NN(C)C.O=CO: activation energy 23.2 kcal/mol, ΔE = 10.0 kcal/mol  (loss of formic acid)

OCCC(O)[SiH3]
→ OC1CCO[SiH2]1.[H][H]: activation energy 41.9 kcal/mol, ΔE = -7.2 kcal/mol  (loss of hydrogen)
→ OCCC[SiH2]O: activation energy 52.8 kcal/mol, ΔE = -43.5 kcal/mol
→ O.OCCC=[SiH2]: activation energy 68.0 kcal/mol, ΔE = 28.4 kcal/mol  (loss of water)
→ O.OC/C=C/[SiH3]: activation energy 69.2 kcal/mol, ΔE = 8.8 kcal/mol  (loss of water)
→ C=CC(O)[SiH3].O: activation energy 72.0 kcal/mol, ΔE = 12.7 kcal/mol  (loss of water)
→ CCC(O)[SiH2]O: activation energy 73.7 kcal/mol, ΔE = -41.1 kcal/mol
→ C=O.CC(O)[SiH3]: activation energy 94.9 kcal/mol, ΔE = 20.4 kcal/mol  (loss of formaldehyde)
→ CCO.O=C[SiH3]: activation energy 95.2 kcal/mol, ΔE = 20.4 kcal/mol  (loss of ethanol)